Calculated reactions, lowest barriers found (gas phase, no zero-point energy; products apart)

Start: OC/C=C(\Cl)C(O)=S

| product | barrier (kcal/mol) | reaction energy (kcal/mol) |
|---|---|---|
| O=C(S)/C(Cl)=C/CO | 28.7 ± 0.6 | -2.1 ± 0.6 |
| O=C1SC1(Cl)CCO | 57.0 ± 0.6 | 5.6 ± 0.6 |
| C=C(Cl)C(O)=S.C=O | 70.2 ± 2.1 | 19.4 ± 0.6 |
| C=CC(O)(Cl)C(O)=S | 73.5 ± 0.6 | -4.2 ± 0.6 |

Start: C=NC(C)C(=C)NC

| product | barrier (kcal/mol) | reaction energy (kcal/mol) |
|---|---|---|
| C#N.C/C=C(/C)NC | 48.2 ± 0.6 | 5.4 ± 0.6 |
| C#N.C/C=C(\C)NC | 49.6 ± 0.6 | 4.8 ± 0.6 |
| C/N=C1/CN(C)C1C | 64.0 ± 0.6 | 10.8 ± 0.6 |
| C/C=N/C.C=C=NC | 65.5 ± 0.6 | 27.9 ± 0.6 |
| C=NC(C)/C(C)=N\C | 66.7 ± 0.6 | 1.9 ± 0.6 |